Isomers by computed energy, kcal/mol (gas phase, no zero-point energy; best shapes found; ±0.6 kcal/mol)

isomer,energy
C/C(N)=C/[Si](N)(O)O,0.0
CC(=N)C[SiH](O)ON,75.3
C/C(N)=C/[SiH](O)ON,76.1

isomer,energy
CO/C=C1/CCCN1,0.0
COCC1=CCCN1,0.2
CO[C@H]1[C@@H]2CCN[C@@H]21,15.0